Computed reactions and barriers (gas phase, no zero-point energy; products apart; closed-shell steps only; ±0.03 eV)

reactant: C/C(Br)=C1\OC[O:1][CH:2]1[NH2:3]
product: C/C(Br)=C(\OC[OH:1])[CH:2]=[NH:3]
bonds: broken O1–C2, N3–H4; formed O1–H4
reaction energy: 0.42 eV
barrier: 2.71 eV

reactant: C/[C:1](Br)=C1\[O:2][CH2:3][O:4][CH:5]1[NH2:6]
product: C[CH:1](Br)C(=[O:2])[CH:5]=[NH:6].[CH2:3]=[O:4]
bonds: broken O2–C3, O4–C5, N6–H7; formed C1–H7
reaction energy: 0.67 eV
barrier: 3.04 eV

reactant: C/[C:1]([Br:2])=[C:3]1/C(N)OC[O:4]1
product: C[C:1]1=[C:3]([Br:2])C(N)OC[O:4]1
bonds: broken C1–Br2, C3–O4; formed C1–O4, Br2–C3
reaction energy: -0.20 eV
barrier: 3.80 eV